Calculated reactions, lowest barriers found (electronic energies, gas phase; relative to separate molecules; products apart, ions in contact; closed-shell steps only)

reaction, reaction energy, barrier (eV)
OC[OH+]CCl >> OC[Cl+]CO  0.14 ± 0.02  0.43 ± 0.02
OC[OH+]CCl >> [OH2+]COCCl  -0.13 ± 0.02  1.22 ± 0.02
OC[OH+]CCl >> C=[O+]CO.Cl  0.12 ± 0.02  1.49 ± 0.02
OC[OH+]CCl >> [H][H].[OH+]=COCCl  0.48 ± 0.02  2.93 ± 0.02
N#Cc1ccc(NC(=O)O)cc1 >> N#Cc1ccc(N=C(O)O)cc1  0.81 ± 0.04  2.18 ± 0.04
N#Cc1ccc(NC(=O)O)cc1 >> N#Cc1ccc(N=C=O)cc1.O  1.07 ± 0.04  2.45 ± 0.04
N#Cc1ccc(NC(=O)O)cc1 >> N#CC1=CC/C(=N/C(=O)O)C=C1  1.56 ± 0.04  3.63 ± 0.04
N#Cc1ccc(NC(=O)O)cc1 >> N#CC1=CC/C(=N\C(=O)O)C=C1  1.51 ± 0.04  3.81 ± 0.04
N#Cc1ccc(NC(=O)O)cc1 >> N#CC1C=CC(=NC(=O)O)C=C1  1.65 ± 0.04  4.96 ± 0.04
N#CN(C(=O)O)C(=O)O >> N#CN=C(O)O.O=C=O  -0.07 ± 0.03  0.56 ± 0.03
N#CN(C(=O)O)C(=O)O >> N#CN=C=O.O.O=C=O  0.52 ± 0.03  1.51 ± 0.03
N#CN(C(=O)O)C(=O)O >> N=C=NC(=O)O.O=C=O  -0.15 ± 0.03  1.78 ± 0.03
N#CN(C(=O)O)C(=O)O >> N#CNC(=O)O.O=C=O  -0.45 ± 0.03  2.02 ± 0.03
C=NC#CC(C)CN >> C=C(C#N)C(C)CN  -1.83 ± 0.02  2.44 ± 0.02
C=NC#CC(C)CN >> C=NC#CC(=C)C.N  0.51 ± 0.02  2.68 ± 0.03
C=NC#CC(C)CN >> CN=C=C1[C@H](C)[C@@H]1N  0.27 ± 0.02  3.06 ± 0.02
C=NC#CC(C)CN >> CN=C=C=C(C)CN  -0.03 ± 0.02  3.08 ± 0.02
C/C=C(/F)CS.SC1CCSC1 >> CC[C@](F)(CS)[C@]1(S)CCSC1  -0.98 ± 0.04  3.66 ± 0.04
CC/C(F)=C/CO >> C=CC(O)(F)CC  -0.41 ± 0.02  2.90 ± 0.02
CC/C(F)=C/CO >> CC=C=CCO.F  1.14 ± 0.02  3.13 ± 0.02
CC/C(F)=C/CO >> C=C/C(F)=C/C.O  0.35 ± 0.02  3.46 ± 0.02
CC/C(F)=C/CO >> C=C/C(F)=C\C.O  0.42 ± 0.02  3.49 ± 0.02
CC/C(F)=C/CO >> CC[C@H](F)[C@H]1CO1  0.52 ± 0.02  3.50 ± 0.02
CC/C(F)=C/CO >> C=C(F)CC.C=O  0.82 ± 0.02  3.84 ± 0.02
O=C(O)N(Cl)c1ccc(C(F)(F)F)cc1 >> FC(F)(F)c1ccc(NCl)cc1.O=C=O  -0.33 ± 0.05  1.70 ± 0.05
O=C(O)N(Cl)c1ccc(C(F)(F)F)cc1 >> FC(F)(F)C1=CC/C(=N/Cl)C=C1.O=C=O  0.49 ± 0.05  1.85 ± 0.05
CN1CC[C@](F)(Br)[C@@H](F)O1 >> C=NCC[C@](F)(Br)[C@H](O)F  -1.01 ± 0.03  2.45 ± 0.03
CN1CC[C@](F)(Br)[C@@H](F)O1 >> CNCCC(F)(Br)C(=O)F  -1.39 ± 0.03  2.61 ± 0.09
CN1CC[C@](F)(Br)[C@@H](F)O1 >> Br.CN1CC=C(F)C(F)O1  0.93 ± 0.03  2.90 ± 0.03
CN1CC[C@](F)(Br)[C@@H](F)O1 >> Br.CN1CCC(F)=C(F)O1  1.23 ± 0.03  3.03 ± 0.09
CN1CC[C@](F)(Br)[C@@H](F)O1 >> CN1C[C@H](Br)[C@H](F)[C@@H](F)O1  0.01 ± 0.03  3.23 ± 0.03
CN1CC[C@](F)(Br)[C@@H](F)O1 >> F[C@H]1OCNCC[C@]1(F)Br  -1.14 ± 0.03  3.53 ± 0.03
CN1CC[C@](F)(Br)[C@@H](F)O1 >> CN1CC=C(Br)C(F)O1.F  0.61 ± 0.03  3.55 ± 0.03